Calculated barriers (gas phase, no zero-point energy; closed-shell steps only)

COCC(C#N)CCC(C)=O
→ COCC1=C=NC(C)(O)CC1: barrier 62 ± 1 kcal/mol
→ C.COCC(C#N)CC=C=O: barrier 94 ± 1 kcal/mol  (loss of methane)

N#CC(Br)CN
→ N#CC(N)CBr: barrier 53 ± 1 kcal/mol
→ C=C(Br)C#N.N: barrier 57 ± 1 kcal/mol  (loss of ammonia)
→ C=N.N=C=CBr: barrier 57 ± 1 kcal/mol
→ Br.N#C/C=C\N: barrier 59 ± 2 kcal/mol  (loss of hydrogen bromide)
→ NCC=C=NBr: barrier 61 ± 2 kcal/mol  ([1,3] shift of a group)
→ NCC1N=C1Br: barrier 73 ± 2 kcal/mol
→ N=C1NCC1Br: barrier 89 ± 1 kcal/mol

C=C(C)CC(C#N)P(C)C
→ C=C(C)CC=C=N.C=PC: barrier 61 ± 1 kcal/mol
→ CP(C)C1(C#N)CC1(C)C: barrier 67 ± 1 kcal/mol
→ C=C(C)CC(=C=N)P(C)C: barrier 90 ± 1 kcal/mol
→ C=C(C)CCC#N.C=PC: barrier 94 ± 1 kcal/mol
→ C=C1CC(=N)C(P(C)C)C1: barrier 94 ± 1 kcal/mol
→ CC1=CC(=N)C(P(C)C)C1: barrier 95 ± 1 kcal/mol

CC(=O)NCC(C#N)c1ccc(C)cc1
→ C.Cc1ccc(C(C#N)CN=C=O)cc1: barrier 88 ± 1 kcal/mol  (loss of methane)

N#C[C@H](Br)C[C@H]1CO1
→ N#CC(Br)CCC=O: barrier 60 ± 2 kcal/mol
→ CC(=O)CC(Br)C#N: barrier 61 ± 2 kcal/mol

N#CC(CCl)CCO
→ N=C1OCCC1CCl: barrier 63 ± 1 kcal/mol
→ C=C(C#N)CCO.Cl: barrier 66 ± 1 kcal/mol  (loss of hydrogen chloride)
→ C=CC(C#N)CCl.O: barrier 70 ± 1 kcal/mol  (loss of water)
→ N#CCC(Cl)CCO: barrier 84 ± 1 kcal/mol
→ N=C=C(CCl)CCO: barrier 92 ± 1 kcal/mol
→ C=O.CC(C#N)CCl: barrier 96 ± 1 kcal/mol  (loss of formaldehyde)

CC(Cl)C#N
→ C=CC#N.Cl: barrier 64 ± 1 kcal/mol  (loss of hydrogen chloride)
→ CC=C=NCl: barrier 72 ± 2 kcal/mol  ([1,3] shift of a group)
→ CC1N=C1Cl: barrier 74 ± 2 kcal/mol
→ N#CCCCl: barrier 85 ± 1 kcal/mol
→ C=CCl.[C-]#[NH+]: barrier 99 ± 1 kcal/mol
→ N=C1CC1Cl: barrier 114 ± 1 kcal/mol

CC(=O)OCC(C#N)CN
→ C=C(C#N)CN.CC(=O)O: barrier 50 ± 1 kcal/mol  (loss of acetic acid)
→ C=N.CC(=O)OCC=C=N: barrier 58 ± 1 kcal/mol
→ C=C(C#N)COC(C)=O.N: barrier 60 ± 1 kcal/mol  (loss of ammonia)
→ C=C(O)OCC(C#N)CN: barrier 76 ± 1 kcal/mol  ([1,3] hydrogen shift)
→ CC(=O)[C@H](N)[C@@H](C#N)CO: barrier 93 ± 1 kcal/mol

COCCC(C#N)CCO
→ COCCC1CCOC1=N: barrier 64 ± 1 kcal/mol
→ C=CC(C#N)CCOC.O: barrier 72 ± 1 kcal/mol  (loss of water)
→ C=COC.N=C=CCCO: barrier 74 ± 1 kcal/mol
→ C=CO.COCCC=C=N: barrier 75 ± 1 kcal/mol
→ COCCC1(CCO)C=N1: barrier 88 ± 2 kcal/mol
→ CO[C@H]1C[C@@H](CCO)[C]N1: barrier 91 ± 1 kcal/mol
→ C=O.COCCC(C)C#N: barrier 100 ± 1 kcal/mol  (loss of formaldehyde)

CC(=O)NC(C#N)CC(=O)O
→ CC1=NC(C#N)CC(O)(O)O1: barrier 49 ± 1 kcal/mol
→ CC(=O)NC1CC(=O)OC1=N: barrier 62 ± 1 kcal/mol
→ CC(N)=O.N#C/C=C/C(=O)O: barrier 71 ± 1 kcal/mol
→ CC(=O)NC(C#N)C=C(O)O: barrier 73 ± 1 kcal/mol  ([1,3] hydrogen shift)
→ CC(=O)NC(C)C#N.O=C=O: barrier 80 ± 1 kcal/mol  (loss of carbon dioxide)
→ C.N#CC(CC(=O)O)N=C=O: barrier 87 ± 1 kcal/mol  (loss of methane)
→ C=C1NC(CC(=O)O)C(=N)O1: barrier 87 ± 1 kcal/mol
→ CC(=O)/N=C\C#N.CC(=O)O: barrier 110 ± 1 kcal/mol  (loss of acetic acid)

N#CC([SiH3])CCN
→ N#CCCCN[SiH3]: barrier 45 ± 1 kcal/mol
→ N#CC1CCN[SiH2]1.[H][H]: barrier 49 ± 1 kcal/mol  (loss of hydrogen)
→ NCCC=C=N[SiH3]: barrier 55 ± 1 kcal/mol  ([1,3] shift of a group)
→ N=C1NCCC1[SiH3]: barrier 66 ± 1 kcal/mol
→ C=CN.N=C=C[SiH3]: barrier 68 ± 1 kcal/mol
→ N=C=C([SiH3])CCN: barrier 89 ± 1 kcal/mol

N#C[C@H](Cc1ccc(N)cc1)[C@@H]1CO1
→ CC(=O)C(C#N)Cc1ccc(N)cc1: barrier 61 ± 2 kcal/mol
→ N#CC(CC=O)Cc1ccc(N)cc1: barrier 65 ± 2 kcal/mol